Lowest calculated barriers found (gas phase, electronic energies; closed-shell steps only; from a machine-learned potential)

C=N[C@@H]1CN[C@H](C)C1

| product | barrier (kcal/mol) | reaction energy (kcal/mol) | kind |
|---|---|---|---|
| C=N[C@H]1[CH-][C@@H](C)[NH2+]C1 | 74.3 ± 0.6 | 67.8 ± 0.6 | hydrogen shift |
| CC1CCN=CCN1 | 87.4 ± 2.1 | -0.3 ± 0.6 | [1,3] shift of a group |
| C[C@@H]1C[C@H]2CN1CN2 | 111.9 ± 0.6 | -2.1 ± 0.6 |  |